Isomers by computed energy, kcal/mol (gas phase, no zero-point energy; best shapes found; ±0.6 kcal/mol)

isomer,energy
COC(=O)CC(Br)CN,0.0
COC(=O)C(Br)CCN,3.1
CO/C(O)=C(\Br)CCN,25.9

isomer,energy
CC/C(C=N)=C(\F)C(=O)O,0.0
CCC1=C(F)C(=O)ONC1,35.0
CCC1=C(F)C2(O)ON2C1,53.7
CC/C(=C/NO)C(F)=C=O,74.0

isomer,energy
CO[C@@H]1CC(C(=O)O)=CC[C@H]1C,0.0
C=C[C@@H]1C[C@@H](OC)CCOC1=O,25.0
C=C[C@]1(OC)C[C@H](C(=O)O)[C@H]1C,26.0
C=C[C@@H](C[C@@H](C=C)C(=O)O)OC,28.1

isomer,energy
NC(=O)C(Br)CCO,0.0
N[C@]1(O)OCC[C@@H]1Br,6.5
N[C@]1(O)OCC[C@H]1Br,7.2
N=C(O)C(Br)CCO,12.4
N/C(O)=C(\Br)CCO,18.9

isomer,energy
C/C=C1/NS[C@H](O)[C@H]1O,0.0
CC/C(=[NH+]/[S-])C(O)C=O,1.4
C/C=C(/NS)C(O)C=O,5.5

isomer,energy
COC(=N)C(C)=C=O,0.0
C=CC(N=C=O)OC,1.1
C=C(C=O)C(=N)OC,1.7
C=C1C(=O)NC1OC,9.4
COC1=C(C)C(=O)N1,14.0
CO[C@H]1N2C(=O)[C@@]12C,41.1
C=C=C([O-])/[NH+]=C/OC,55.4